Computed reactions, easiest found (electronic energies, gas phase; products apart; closed-shell steps only)

From CC[C@@](S)(OC)[C@@H](Cl)Br
  CCC(=S)C(Cl)Br.CO   reaction energy 14.1 ± 0.7 kcal/mol, barrier 42.1 ± 0.6 kcal/mol  (loss of methanol)
  CC/C(OC)=C(/Cl)Br.S   reaction energy 22.2 ± 0.6 kcal/mol, barrier 62.5 ± 0.6 kcal/mol  (loss of hydrogen sulfide)
  Br.CCC(Cl)C(=S)OC   reaction energy -0.6 ± 0.7 kcal/mol, barrier 64.8 ± 0.7 kcal/mol  (loss of hydrogen bromide)
  CC/C(S)=C(\Cl)Br.CO   reaction energy 16.2 ± 0.6 kcal/mol, barrier 65.9 ± 0.6 kcal/mol  (loss of methanol)
  C/C=C(\OC)C(Cl)Br.S   reaction energy 20.5 ± 0.6 kcal/mol, barrier 66.3 ± 0.7 kcal/mol  (loss of hydrogen sulfide)
  C/C=C(/S)C(Cl)Br.CO   reaction energy 18.7 ± 0.6 kcal/mol, barrier 68.7 ± 0.6 kcal/mol  (loss of methanol)


From C[C@@H]([SiH3])[C@@H](C)CN(C)O
  C=NC[C@H](C)[C@@H](C)[SiH3].O   reaction energy -18.3 ± 0.6 kcal/mol, barrier 62.3 ± 0.6 kcal/mol  (loss of water)
  C/N=C/[C@H](C)[C@@H](C)[SiH3].O   reaction energy -22.0 ± 0.6 kcal/mol, barrier 63.0 ± 0.6 kcal/mol  (loss of water)
  CC(C)C(C)[SiH3].CN=O   reaction energy 24.8 ± 0.6 kcal/mol, barrier 109.9 ± 0.6 kcal/mol


From CCN(N)SC(=O)O
  CCN=N.OC(O)=S   reaction energy 15.2 ± 0.6 kcal/mol, barrier 26.9 ± 0.6 kcal/mol
  CCN=N.O=C(O)S   reaction energy 10.2 ± 0.6 kcal/mol, barrier 42.3 ± 0.6 kcal/mol
  C/C=N/N.OC(O)=S   reaction energy 10.2 ± 0.6 kcal/mol, barrier 42.4 ± 0.6 kcal/mol
  CCN(N)S.O=C=O   reaction energy -1.4 ± 0.6 kcal/mol, barrier 46.4 ± 0.6 kcal/mol  (loss of carbon dioxide)


From COC1COC(CO)=C(C)C1
  C=C1CC(OC)COC1=C.O   reaction energy 14.8 ± 0.4 kcal/mol, barrier 74.1 ± 0.5 kcal/mol  (loss of water)
  C=C(CC(C)C(=O)CO)OC   reaction energy -6.9 ± 0.4 kcal/mol, barrier 75.0 ± 0.4 kcal/mol
  C=C1OCC(OC)C=C1C.O   reaction energy 9.3 ± 0.4 kcal/mol, barrier 83.3 ± 0.4 kcal/mol  (loss of water)
  C=C(C)C(CO)O/C=C/OC   reaction energy 25.3 ± 0.4 kcal/mol, barrier 90.1 ± 0.5 kcal/mol


From N#Cc1ccc(NC(=S)NCO)cc1
  N#Cc1ccc(/N=C(/S)NCO)cc1   reaction energy 13.4 ± 1.0 kcal/mol, barrier 35.6 ± 1.0 kcal/mol  ([1,3] hydrogen shift)
  C=O.N#Cc1ccc(NC(=N)S)cc1   reaction energy 32.5 ± 1.0 kcal/mol, barrier 36.5 ± 1.0 kcal/mol  (loss of formaldehyde)
  N#Cc1ccc(/N=C(\[S-])[NH2+]CO)cc1   reaction energy 23.9 ± 1.0 kcal/mol, barrier 45.8 ± 1.0 kcal/mol  ([1,3] hydrogen shift)
  N#Cc1ccc([NH2+]/C([S-])=N/CO)cc1   reaction energy 32.4 ± 1.0 kcal/mol, barrier 49.3 ± 1.0 kcal/mol  ([1,3] hydrogen shift)
  N#Cc1ccc(N/C([S-])=N/C[OH2+])cc1   reaction energy 55.2 ± 1.0 kcal/mol, barrier 56.9 ± 1.0 kcal/mol  ([1,3] hydrogen shift)
  C=O.N#Cc1ccc(NC(N)=S)cc1   reaction energy 20.3 ± 1.0 kcal/mol, barrier 64.0 ± 1.0 kcal/mol  (loss of formaldehyde)
  N#CC1=CC/C(=[NH+]/C([S-])=N/CO)C=C1   reaction energy 52.9 ± 1.0 kcal/mol, barrier 76.3 ± 1.1 kcal/mol  ([1,5] hydrogen shift)
  N#CC1=CC/C(=N/C(=S)NCO)C=C1   reaction energy 29.7 ± 1.0 kcal/mol, barrier 78.1 ± 1.0 kcal/mol  ([1,3] hydrogen shift)


From C[C@@H]1C2=C(S)[C@H]2C[C@H]1CC=O
  C[C@@H]1C(C=S)=CC[C@H]1CC=O   reaction energy -47.1 ± 0.8 kcal/mol, barrier 46.7 ± 0.8 kcal/mol
  C/C=C1/[C@H](S)[C@H]1C/C=C/C=O   reaction energy -9.6 ± 0.8 kcal/mol, barrier 50.8 ± 2.1 kcal/mol
  C/C=C1/C(=S)C1CCCC=O   reaction energy -4.7 ± 0.8 kcal/mol, barrier 61.8 ± 2.1 kcal/mol
  C[C@H](C1=CC1=S)[C@@H](C)CC=O   reaction energy -10.5 ± 0.8 kcal/mol, barrier 73.3 ± 0.8 kcal/mol


From CC(=O)OC[O+](C)[B-](F)(F)F
  CC(=O)OCF.COB(F)F   reaction energy 27.5 ± 0.8 kcal/mol, barrier 50.5 ± 0.8 kcal/mol
  CC(=O)OCOB(F)F.CF   reaction energy 18.5 ± 0.8 kcal/mol, barrier 65.8 ± 0.8 kcal/mol  (loss of fluoromethane)


From CCC/C(C)=C(C)/C=C\Br
  C=C(CCC)/C(C)=C\CBr   reaction energy -3.1 ± 0.7 kcal/mol, barrier 40.5 ± 0.8 kcal/mol  ([1,5] hydrogen shift)